Loss of hydrogen fluoride, calculated reaction energy (electronic energies, gas phase; products apart; closed-shell steps only; ±0.6 kcal/mol)

reaction energy in kcal/mol
O=C(F)C1CCCS1 → F.O=C=C1CCCS1: 35.5
C=NC(F)CF → C=N/C=C\F.F: 18.3
CCCN(C)CC(N)F → CCCN(C)/C=C\N.F: 15.4
C=C(C)C(O)(F)CN(C)C → C=C(C)C(=O)CN(C)C.F: 11.4
C=N[C@@H]1CC[C@](O)(F)C1=O → C=NC1CCC(=O)C1=O.F: 13.6
OCN(F)Cl → F.O/C=N/Cl: -45.4
CCOC(C)C(F)=S → CCOC(C)=C=S.F: 22.6
CCC(O)(F)/C=C(/C)Br → CCC(O)=C=C(C)Br.F: 29.7
NC(O)=C=C(O)F → F.NC(=O)C#CO: 3.0